Isomers by computed energy, kcal/mol (gas phase, electronic energies; best shapes found; ±0.6 kcal/mol)

C=C1C2=C1P(O)SN=C2 < C#CC(/C=C\N[S-])=P#[O+] < C#CC1=C=CNSP1O < C#CC1=P(O)=C1/C=[NH+]\[S-]
0, 2, 9, 14

C[C@@H]1NCN[C@H](C)O1 < C/C=N/CNC(C)O < C=N[C@@H](C)O[C@@H](C)N < C=CNCNC(C)O
0, 10, 16, 18

CC1=CCC[Si]1(C)O < CC/C=C(/C)[Si](C)=O < C[C@@]12CCC[Si@]1(C)O2 ≈ C/C=C/CC[Si](C)=O < CC#CCC[SiH](C)O < C=[Si](O)/C(C)=C\CC
0, 33, 34, 34, 37, 48

N=C1N=CCC1(N)O < N#CC(N)(O)CC=N < N=C1[N-]C=CC1([NH3+])O
0, 11, 33

C/N=C1/CC(N)CO1 < C=C(N)C/C(O)=N/C < CNC1=CC(N)CO1 < C/N=C/CC(N)C=O < C=C(NC)OCC=N < CN=C=CC(N)CO
0, 3, 11, 12, 26, 28

C=C/N=C(\CF)N1CC1 < C/C=N/C(=C/F)N1CC1 < C=CN/C(=C/F)N1CC1 < C=[N+]1CC(C)[N-]/C1=C/F
0, 1, 8, 20

CS[C@@H]1CC[C@@H](N)C1 < CSC(C)CCC=N < CCC(CC=N)SC < CS[C@H]1[CH-][C@H]([NH3+])CC1
0, 10, 11, 80

CC/C(C)=N\C(C)=S < C=C1SCC(C)N1C < C=C1CSC(C)N1C < C=C(C)N(C)C(C)=S < C=C1SC(C)(C)N1C < C=C(C)N(C)C(=C)S < CC1=[N+](C)C(C)([S-])C1
0, 2, 5, 6, 15, 22, 31

CN1CN=CCC1(C)C < CC1CC=NCN(C)C1 < C=NCCC(C)(C)N=C < C[NH+]1C[N-]C=CC1(C)C
0, 6, 16, 36

N=C(F)C/C(=C\O)OC=O < O=CC1(F)C/C(=C\O)ON1 < NOC1O/C(=C/O)C=C1F ≈ O/C=C1\C[C@@]2(F)NO[C@H]2O1
0, 44, 53, 53